Isomers by computed energy, kcal/mol (gas phase, electronic energies; best shapes found; from a machine-learned potential)

CC(=O)NC(N)=S  0.0
CC(=N)C(N)=S=O  48.6 ± 0.5
C=C(NO)C(N)=S  67.8 ± 0.5
CC1(C(N)=S)NO1  71.2 ± 0.5
C[C@]12ON1[C@@]2(N)S  107.9 ± 0.5

---

C=N/[NH+]=[Si-]/N  0.0
C[N-][N+]#[Si]N  15.4 ± 0.3
C=N/N=[Si-]/[NH3+]  30.6 ± 0.4
C=N[NH2+][Si-]=N  36.5 ± 0.4
[CH]N/[NH+]=[Si-]/N  39.7 ± 0.3

---

C=C1CC(=N)C(=O)C(F)C1  0.0
C=C1CC(=C=O)NC(F)C1  10.3 ± 0.7
O=C1C[C@]23C[C@H](F)N[C@]12C3  21.0 ± 0.7

---

CC[C@@]1(O)N[C@@H](F)[C@@H](C)C1=O  0.0
CCC(=O)C(=O)[C@H](C)[C@@H](N)F  4.5 ± 0.8
C/C=C(\O)C(=O)[C@H](C)[C@@H](N)F  7.5 ± 0.8
CCC(=O)/C([O-])=C(/C)C([NH3+])F  40.9 ± 0.8

---

S=C1NCCCO1  0.0
C=CCNC(=O)S  3.2 ± 0.5
C=CCNC(O)=S  3.9 ± 0.5
O=CCCNC=S  8.2 ± 0.5
SC1=NCCCO1  8.3 ± 0.5
OCCCN=C=S  8.7 ± 0.5
C=NC(=S)OCC  20.6 ± 0.5
C=CCOC(=N)S  22.5 ± 0.5
S[C@]12NCC[C@H]1O2  28.8 ± 0.5

---

C[C@@]12NCC[C@@H]1[C@@H](F)CO2  0.0
C[C@@H]1N=CC[C@@H]1[C@@H](F)CO  8.8 ± 0.7
C[C@@H]1NCC[C@@H]1[C@@H](F)C=O  12.8 ± 0.7
C[C@H]1[C@@H]2CCN1OC[C@@H]2F  41.1 ± 0.7
CC1C=CCN1OCCF  58.9 ± 0.7